Calculated reactions, lowest barriers found (gas phase, electronic energies; reactants and products apart; closed-shell steps only; machine-learned potential)

{
 "reactant": "C=C(C)NCl.N[C@]1(F)N[C@H]1P",
 "reactions_kcal_mol": [
  {
   "product": "CC(C)=NCl.N=C(F)C(N)P",
   "reaction_energy": -30.4,
   "barrier": 25.2,
   "error": 0.8
  },
  {
   "product": "CC(C)(NCl)N1[C@@H](P)[C@@]1(N)F",
   "reaction_energy": -20.2,
   "barrier": 49.8,
   "error": 0.8,
   "type": "addition"
  }
 ]
}

---

{
 "reactant": "C[C@]1(ON)N[C@@H]1Cl",
 "reactions_kcal_mol": [
  {
   "product": "CC(Cl)(C=N)ON",
   "reaction_energy": -14.9,
   "barrier": 34.0,
   "error": 0.5
  },
  {
   "product": "CC(=O)NC(N)Cl",
   "reaction_energy": -75.8,
   "barrier": 43.4,
   "error": 2.1
  },
  {
   "product": "CC(=O)C(=N)Cl.N",
   "reaction_energy": -51.0,
   "barrier": 43.9,
   "error": 2.1,
   "type": "loss of ammonia"
  },
  {
   "product": "C/C(=[NH+]/[CH-]Cl)ON",
   "reaction_energy": 29.6,
   "barrier": 45.4,
   "error": 0.6,
   "type": "ring opening"
  },
  {
   "product": "CC1(ON)C=N1.Cl",
   "reaction_energy": 24.5,
   "barrier": 52.5,
   "error": 0.5,
   "type": "loss of hydrogen chloride"
  }
 ]
}

---

{
 "reactant": "C/N=C(/O)NC(O)F",
 "reactions_kcal_mol": [
  {
   "product": "C/N=C(/O)NC=O.F",
   "reaction_energy": 4.1,
   "barrier": 28.5,
   "error": 0.6,
   "type": "loss of hydrogen fluoride"
  },
  {
   "product": "CNC(=O)NC(O)F",
   "reaction_energy": -19.3,
   "barrier": 31.4,
   "error": 0.6,
   "type": "[1,3] hydrogen shift"
  },
  {
   "product": "C/N=C(\\N)O.O=CF",
   "reaction_energy": 2.9,
   "barrier": 44.4,
   "error": 0.6
  },
  {
   "product": "C/N=C(O)\\N=C\\O.F",
   "reaction_energy": 7.9,
   "barrier": 45.9,
   "error": 0.6,
   "type": "loss of hydrogen fluoride"
  },
  {
   "product": "C/N=C(O)\\N=C\\F.O",
   "reaction_energy": 16.4,
   "barrier": 58.4,
   "error": 0.6,
   "type": "loss of water"
  }
 ]
}

---

{
 "reactant": "C/C=C/C(CO)=C(\\C)F",
 "reactions_kcal_mol": [
  {
   "product": "C=C(F)/C(=C\\CC)CO",
   "reaction_energy": 5.1,
   "barrier": 43.5,
   "error": 0.7,
   "type": "[1,5] hydrogen shift"
  },
  {
   "product": "C=C=C(/C=C/C)CO.F",
   "reaction_energy": 27.6,
   "barrier": 71.3,
   "error": 0.6,
   "type": "loss of hydrogen fluoride"
  },
  {
   "product": "CCC1OC/C1=C(/C)F",
   "reaction_energy": 13.2,
   "barrier": 76.1,
   "error": 0.6
  },
  {
   "product": "C/C=C/[C@]1([C@H](C)F)CO1",
   "reaction_energy": 11.9,
   "barrier": 78.6,
   "error": 0.6
  },
  {
   "product": "C/C=C/C=C(\\C)F.C=O",
   "reaction_energy": 18.6,
   "barrier": 88.4,
   "error": 0.6,
   "type": "loss of formaldehyde"
  }
 ]
}

---

{
 "reactant": "C=CO/C(=C\\C)P(C)C",
 "reactions_kcal_mol": [
  {
   "product": "C=C[C@]1(P(C)C)O[C@@H]1C",
   "reaction_energy": 3.1,
   "barrier": 47.3,
   "error": 0.6
  },
  {
   "product": "C#C.CCC(=O)P(C)C",
   "reaction_energy": 21.5,
   "barrier": 61.8,
   "error": 0.6,
   "type": "loss of acetylene"
  },
  {
   "product": "C=C.C=CC(=O)P(C)C",
   "reaction_energy": 11.0,
   "barrier": 63.0,
   "error": 0.7,
   "type": "loss of ethylene"
  },
  {
   "product": "CC1CC=C(P(C)C)O1",
   "reaction_energy": -20.8,
   "barrier": 89.8,
   "error": 0.7
  }
 ]
}

---

{
 "reactant": "CN[C@H](O)O[C@H](Cl)C(N)=S",
 "reactions_kcal_mol": [
  {
   "product": "C[NH+]1C(O)OC(Cl)C1(N)[S-]",
   "reaction_energy": 14.8,
   "barrier": 16.9,
   "error": 0.7,
   "type": "ring closure (ring of 5)"
  },
  {
   "product": "CN.NC(=S)C(Cl)OC=O",
   "reaction_energy": 6.9,
   "barrier": 38.1,
   "error": 0.7,
   "type": "loss of methylamine"
  },
  {
   "product": "CN[C@H]1O[C@H](Cl)[C@@](N)(S)O1",
   "reaction_energy": 3.2,
   "barrier": 43.9,
   "error": 0.7
  },
  {
   "product": "CN[C@H](O)O[C@H](Cl)C(=N)S",
   "reaction_energy": 11.1,
   "barrier": 44.5,
   "error": 0.7,
   "type": "[1,3] hydrogen shift"
  },
  {
   "product": "C/N=C/OC(Cl)C(N)=S.O",
   "reaction_energy": 11.2,
   "barrier": 59.5,
   "error": 0.7,
   "type": "loss of water"
  }
 ]
}

---

{
 "reactant": "CSN1C(=O)[SiH](Br)CC=C1C",
 "reactions_kcal_mol": [
  {
   "product": "C=S.CC1=CC[SiH](Br)C(O)=N1",
   "reaction_energy": 23.9,
   "barrier": 44.7,
   "error": 0.8
  },
  {
   "product": "CSN1C(C)=CC[SiH]1Br.[C-]#[O+]",
   "reaction_energy": -8.3,
   "barrier": 49.0,
   "error": 0.8,
   "type": "loss of carbon monoxide"
  },
  {
   "product": "C=S.CC1=NC(=O)[SiH](Br)CC1",
   "reaction_energy": 23.8,
   "barrier": 51.3,
   "error": 0.8
  },
  {
   "product": "CS/N=C(\\C)CC[Si](Br)=C=O",
   "reaction_energy": 27.6,
   "barrier": 51.4,
   "error": 0.8
  },
  {
   "product": "CC1=NC(=O)[SiH](Br)C=C1.CS",
   "reaction_energy": 20.3,
   "barrier": 58.5,
   "error": 2.2,
   "type": "loss of methanethiol"
  },
  {
   "product": "CS/N=C(C)/C=C\\[SiH](Br)C=O",
   "reaction_energy": 19.7,
   "barrier": 68.1,
   "error": 0.8
  },
  {
   "product": "C=C=CC[SiH](Br)/C(O)=N/SC",
   "reaction_energy": 34.5,
   "barrier": 76.3,
   "error": 0.8
  }
 ]
}

---

{
 "reactant": "C=C1C(=N)COC1C",
 "reactions_kcal_mol": [
  {
   "product": "CC1OCC2=C1CN2",
   "reaction_energy": 37.6,
   "barrier": 69.8,
   "error": 0.6,
   "type": "ring closure (ring of 4)"
  },
  {
   "product": "C=C1C(N)=COC1C",
   "reaction_energy": -1.6,
   "barrier": 77.0,
   "error": 0.6,
   "type": "[1,3] hydrogen shift"
  },
  {
   "product": "C=C(C#N)C(C)OC",
   "reaction_energy": 1.5,
   "barrier": 97.4,
   "error": 0.6
  },
  {
   "product": "C=CC(C)OCC#N",
   "reaction_energy": 4.3,
   "barrier": 99.3,
   "error": 0.6
  }
 ]
}